Loss of acetaldehyde: 10 computed examples (gas phase, no zero-point energy; closed-shell steps only; ±0.7 kcal/mol)

(barrier; kcal/mol)
CCNCC(C)O>>CC=O.CCNC  94.9
COC(=N)OC(C)Cl>>CC=O.COC(=N)Cl  60.0
C[C@H](O)[C@@](C)(CO)CS>>CC(CO)CS.CC=O  92.7
C=C[C@](N)(O)[C@@H](C)O>>C=CC(N)O.CC=O  94.3
C=C1[C@H](Br)[C@]1(C)OCC>>CC1=C(C)C1Br.CC=O  49.5
C[C@H](O)[C@](C)(S)C(C)(C)C>>CC(S)C(C)(C)C.CC=O  88.0
C=C(SC)[C@H](Cl)CN[C@H](C)O>>C=C(SC)C(Cl)CN.CC=O  43.8
CC(=O)C(N)(O)N(C)C>>CC=O.CN(C)C(N)=O  56.3
C=C(N)N(C(N)=O)C(C)O>>C/C(N)=N\C(N)=O.CC=O  39.4
C=C(N)N(C(N)=O)C(C)O>>C=C(N)/N=C(/N)O.CC=O  41.8